Addition, calculated (electronic energies, gas phase; relative to separate molecules; closed-shell steps only; from a machine-learned potential)

(reaction energy; eV)
- C1CC2ON2O1.N=CC#CSN → NC=C=C(SN)C12CCON1O2: -1.13 ± 0.04
- NC(=O)C1=CB1.NC=C=C=NN → N=CC(=C=NN)C(N)(O)C1=CB1: -0.56 ± 0.04
- C=C(C)O[SiH3].OPC1CC1 → CC(CP(O)C1CC1)O[SiH3]: -1.13 ± 0.03
- F/C=C\CNS.NNC(=O)S → N/N=C(/S)OC(F)CCNS: -0.28 ± 0.03
- C=CO.[N-]=[N+]=NC(=O)Cc1cccs1 → O=CC/N=N\N=C(/O)Cc1cccs1: -0.24 ± 0.04
- FC1C=CS1.O=C1ON(F)C2=C1C2 → [O-]C1=C2C[C@@]2([C@@H]2C=[S+][C@H]2F)N(F)O1: -0.80 ± 0.10